[R]C(O)CCOC: computed barriers against R (electronic energies, gas phase; products apart; closed-shell steps only; lowest routes found; machine-learned potential)

R = phenoxy: COCCC(O)Oc1ccccc1 → CCOC.O=COc1ccccc1

R,barrier / kcal/mol,reaction energy / kcal/mol
phenyl,90.3 ± 0.5,11.8 ± 0.5
2-hydroxyethyl,90.5 ± 0.4,12.6 ± 0.4
phenoxy,91.6 ± 0.5,6.1 ± 0.5
H,93.5 ± 0.3,18.5 ± 0.2
oxiranyl,94.7 ± 0.4,16.6 ± 0.4
4-pyridyl,94.7 ± 0.8,15.6 ± 0.8
chloromethyl,95.5 ± 0.6,18.7 ± 0.6